Calculated relative energies of isomers, eV (electronic energies, gas phase; best shapes found; from a machine-learned potential)

| isomer | energy |
|---|---|
| O=C1CC[C@H](O)[C@@H]1CO | 0.00 |
| OCC1=C(O)CCC1O | 0.46 ± 0.02 |
| CCC(O)C(=C=O)CO | 1.13 ± 0.02 |

| isomer | energy |
|---|---|
| FC1C=CC=NN1 | 0.00 |
| FC1=NN=CCC1 | 0.25 ± 0.02 |
| FC1=CCC=NN1 | 0.29 ± 0.02 |
| F[C@H]1N=N[C@@H]2C[C@H]12 | 0.96 ± 0.02 |

| isomer | energy |
|---|---|
| BrC1=CCOC=C1 | 0.00 |
| C=C/C(Br)=C\C=O | 0.09 ± 0.02 |
| BrC1=C[C@H]2O[C@H]2C1 | 0.40 ± 0.02 |
| Br[C@]12C=CO[C@H]1C2 | 0.53 ± 0.02 |

| isomer | energy |
|---|---|
| C=C1CC(F)(Cl)/C1=C\N | 0.00 |
| N=CCC1=CC(F)(Cl)C1 | 0.22 ± 0.03 |
| C=C1CC(N)/C1=C(\F)Cl | 0.45 ± 0.03 |
| N[C@H]1CC2=C1[C@@](F)(Cl)C2 | 1.96 ± 0.03 |

| isomer | energy |
|---|---|
| C=C(C)C1=PNCCCC1 | 0.00 |
| C=C(C)[C@]12CC[C@H]1CNP2 | 0.25 ± 0.03 |
| C=NPC1(C(=C)C)CCC1 | 1.17 ± 0.03 |

| isomer | energy |
|---|---|
| CC(=O)NC(N)C=N | 0.00 |
| CC(O)/N=C(\N)C=N | 0.53 ± 0.02 |
| CC(/N=C/N)OC=N | 0.61 ± 0.02 |
| C[C@H]1ON1[C@H](N)C=N | 3.05 ± 0.02 |